Lowest calculated barriers found (electronic energies, gas phase; reactants and products apart; closed-shell steps only; from a machine-learned potential)

NCC1(N)CCCO1

| product | barrier (kJ/mol) | reaction energy (kJ/mol) |
|---|---|---|
| N=C(CN)CCCO | 217 ± 2 | 42 ± 2 |
| N/C=C(\N)CCCO | 245 ± 2 | 49 ± 2 |
| NC/C(N)=C\CCO | 280 ± 2 | 62 ± 2 |
| N=C1CCCO1.[CH2-][NH3+] | 293 ± 2 | 331 ± 2 |
| N.N/C=C1\CCCO1 | 332 ± 2 | 84 ± 2 |
| CCCOC(=N)CN | 390 ± 2 | 18 ± 2 |

CCOC(C)(C)C(C)C

| product | barrier (kJ/mol) | reaction energy (kJ/mol) |
|---|---|---|
| C=C(C)C(C)C.CCO | 276 ± 2 | 71 ± 2 |
| C=C.CC(C)C(C)(C)O | 293 ± 2 | 69 ± 2 |
| CC(C)C(C)C.CC=O | 366 ± 9 | 27 ± 2 |
| C=C(C)OCC.CCC | 457 ± 2 | 76 ± 2 |

C=CNC#CCNC

| product | barrier (kJ/mol) | reaction energy (kJ/mol) |
|---|---|---|
| C/C=N/C#CCNC | 270 ± 2 | -21 ± 2 |
| C#C.CNCC=C=N | 275 ± 2 | 106 ± 2 |
| CNCC1=CN=CC1 | 303 ± 2 | -164 ± 2 |

CCC1=NNC1(C)O

| product | barrier (kJ/mol) | reaction energy (kJ/mol) |
|---|---|---|
| CC/C(N=N)=C(/C)O | 117 ± 2 | -19 ± 2 |
| CC(=N)O.CCC#N | 172 ± 9 | -142 ± 2 |
| CCC1=NN=C1C.O | 305 ± 2 | 148 ± 2 |

C=C(CC)/N=C\CC

| product | barrier (kJ/mol) | reaction energy (kJ/mol) |
|---|---|---|
| C/C=C\N=C(/C)CC | 175 ± 2 | -20 ± 2 |
| C=C.C=C=NCCC | 267 ± 2 | 144 ± 2 |
| CCC/N=C1/CC1C | 301 ± 9 | 85 ± 2 |
| CCC1(C)CCC=N1 | 359 ± 2 | -82 ± 2 |
| C=C=N/C=C\C.CC | 361 ± 2 | 118 ± 2 |

C=NCN/C=C1\CSNN1

| product | barrier (kJ/mol) | reaction energy (kJ/mol) |
|---|---|---|
| C=NCC1(C=N)CSNN1 | 115 ± 3 | -30 ± 3 |
| C=NCN/C=C(/[NH-])C[S+]=N | 137 ± 9 | 93 ± 9 |

C=C(S)NO.N#CC1CN1

| product | barrier (kJ/mol) | reaction energy (kJ/mol) |
|---|---|---|
| N=C(CC(=S)NO)C1CN1 | 84 ± 3 | -128 ± 3 |
| ONC(=S)C/N=C/C1CN1 | 147 ± 3 | -96 ± 3 |
| C=C(NO)SC(=N)C1CN1 | 202 ± 3 | -47 ± 3 |
| ONC(S)CN=C=C1CN1 | 246 ± 3 | 93 ± 3 |

CCCC(S)(Cl)/C(C)=C/O

| product | barrier (kJ/mol) | reaction energy (kJ/mol) |
|---|---|---|
| CCCC(=S)/C(C)=C/O.Cl | 125 ± 3 | 23 ± 3 |
| CCC[C@@]1(Cl)S[C@H](O)[C@H]1C | 233 ± 3 | -29 ± 3 |
| CCC[C@@](S)(Cl)[C@@H](C)C=O | 273 ± 3 | -26 ± 3 |

CC1=CC=C(C)C1=S

| product | barrier (kJ/mol) | reaction energy (kJ/mol) |
|---|---|---|
| CC1=C2SC2(C)C=C1 | 166 ± 2 | 157 ± 2 |
| C=C1C=CC(C)=C1S | 219 ± 9 | 6 ± 2 |
| C=C1C=CC(C)C1=S | 330 ± 2 | 6 ± 2 |
| CC1=C=CC(C)=C1S | 470 ± 2 | 282 ± 9 |

BrC[C@]12C[C@H]1C2.CNC(=O)N=S

| product | barrier (kJ/mol) | reaction energy (kJ/mol) |
|---|---|---|
| CN/C(O)=N/S[C@@H]1[C@@H]2C[C@]12CBr | 97 ± 9 | -145 ± 9 |

CO[C@@H](C)[C@H](F)C(C)(C)OC

| product | barrier (kJ/mol) | reaction energy (kJ/mol) |
|---|---|---|
| CO/C(C)=C\C(C)(C)OC.F | 265 ± 3 | 46 ± 3 |
| C=C(C)[C@@H](F)[C@H](C)OC.CO | 281 ± 3 | 69 ± 3 |
| CO[C@@H](C)[C@@H]1C[C@]1(C)OC.F | 340 ± 3 | 74 ± 3 |
| C=O.CO[C@@H](C)[C@H](F)C(C)C | 363 ± 9 | 43 ± 3 |
| C=C(C)OC.COC(C)CF | 476 ± 3 | 81 ± 3 |

CC1(C=S)CC1=O

| product | barrier (kJ/mol) | reaction energy (kJ/mol) |
|---|---|---|
| C=C(O)C(C)=C=S | 168 ± 9 | -56 ± 2 |